Calculated reaction path (gas phase, no zero-point energy; ±0.03 eV)

C[C@]1(O)NC[C@@H](C#CO)S1 → CC(=O)NCC(S)C#CO

Reactant (Å):
C -1.050 -1.443 2.338
C -0.823 -0.446 1.227
O -1.436 0.766 1.600
N -1.361 -0.915 -0.024
C -0.719 -0.193 -1.103
C 0.809 -0.232 -0.883
C 1.519 0.838 -1.567
C 2.080 1.743 -2.126
O 2.671 2.706 -2.797
S 0.996 -0.129 0.936
H -0.572 -1.095 3.249
H -0.647 -2.420 2.078
H -2.122 -1.519 2.512
H -0.843 1.481 1.363
H -1.172 -1.906 -0.112
H -1.054 0.844 -1.086
H -0.985 -0.625 -2.065
H 1.198 -1.201 -1.198
H 3.176 3.252 -2.187

Transition state (Å), 1.03 eV above it:
C -1.487 -1.647 2.302
C -1.181 -0.630 1.265
O -1.393 0.631 1.599
N -1.080 -0.992 0.001
C -0.476 -0.103 -0.972
C 1.048 -0.030 -0.709
C 1.598 1.007 -1.576
C 2.019 1.883 -2.285
O 2.477 2.816 -3.094
S 1.378 0.261 1.053
H -0.802 -1.500 3.133
H -1.396 -2.662 1.926
H -2.501 -1.472 2.662
H -0.513 1.072 1.387
H -0.926 -1.978 -0.143
H -0.912 0.887 -0.859
H -0.692 -0.479 -1.970
H 1.491 -0.993 -0.981
H 3.010 3.432 -2.583

Product (Å), at -0.36 eV:
C -1.910 -1.752 2.250
C -1.476 -0.637 1.332
O -1.622 0.536 1.627
N -0.908 -1.034 0.159
C -0.345 -0.087 -0.768
C 1.183 0.045 -0.679
C 1.648 1.031 -1.650
C 1.982 1.880 -2.432
O 2.340 2.761 -3.339
S 1.759 0.415 1.015
H -1.232 -1.771 3.101
H -1.906 -2.728 1.769
H -2.907 -1.530 2.619
H 0.801 1.311 1.288
H -0.761 -2.016 0.012
H -0.799 0.878 -0.557
H -0.601 -0.370 -1.789
H 1.640 -0.924 -0.895
H 2.779 3.499 -2.905

Changing bonds at start, saddle and product (Å; atoms numbered as listed): C2–S10 1.87, 2.72, 3.42; O3–H14 0.96, 1.01, 2.57; S10–H14 2.48, 2.09, 1.34